[4+2] cycloaddition, calculated (electronic energies, gas phase; relative to separate molecules; closed-shell steps only)

barrier, reaction energy in eV
C#N.Nc1ccc(/C=C/CCl)cc1 | NC1=C[C@H]2N=C[C@@H](CCl)C=C2C=C1 | 1.45 ± 0.04 | +0.24 ± 0.04
BC1=CCCC1.NOC1=CC1=O | B[C@]12CCC[C@H]1OC1=C(ON)[C@H]12 | 1.35 ± 0.04 | +0.67 ± 0.04
C1=CCC=C1.ClC/C=C/c1ccco1 | ClC[C@H]1[C@H](c2ccco2)[C@H]2C=C[C@@H]1C2 | 0.74 ± 0.04 | -1.13 ± 0.04
C=P.ClC/C=C\c1cccs1 | ClC[C@H]1C=C2SC=C[C@@H]2CP1 | 0.71 ± 0.03 | -1.24 ± 0.03
C1=CCC=C1.ClC/C=C/Br | ClC[C@H]1[C@H](Br)[C@H]2C=C[C@@H]1C2 | 0.74 ± 0.03 | -1.43 ± 0.03
C=CC(=C)C.C=CCCl | CC1=CCCC(CCl)C1 | 0.98 ± 0.03 | -1.98 ± 0.03
C#C/C=C/CCl.C=C/C=C\OC | C#C[C@H]1CC=C[C@@H](OC)[C@@H]1CCl | 1.00 ± 0.04 | -1.61 ± 0.04
C#N.ClC/C=C/c1ccncc1 | ClC/C=C/C1=C[C@H]2C=N[C@@H]1C=N2 | 1.74 ± 0.04 | +0.62 ± 0.04
C=CC=C.NC(=O)/C=C/CCl | C=C[C@H]1COC(N)=C[C@@H]1CCl | 2.67 ± 0.03 | -0.43 ± 0.03
ClC/C=C\c1ccncc1.c1ccoc1 | ClC[C@H]1C=C2C=CN=C[C@@H]2[C@@H]2OC=C[C@@H]21 | 1.89 ± 0.05 | -0.01 ± 0.05
C=C(C)/C=C/CCl.C=CN(C)C | CC1=C[C@H](CCl)[C@H](N(C)C)CC1 | 0.96 ± 0.04 | -1.60 ± 0.04
C=C/C=C/OC.N/C=C\CCl | CO[C@H]1C=CC[C@H](N)[C@@H]1CCl | 1.24 ± 0.03 | -1.50 ± 0.03
C=C1CNC1=C.N#C/N=C/CCl | C=C1NC[C@]12C[C@@H](CCl)N=C=N2 | 1.04 ± 0.09 | -0.10 ± 0.04
C=C/C=C\OC.O=C/C=C/CCl | CO[C@H]1C=CC[C@H](CCl)[C@H]1C=O | 0.98 ± 0.04 | -1.68 ± 0.04
C1=CCC=C1.ClC/C=C/c1cccs1 | ClC/C=C/[C@]12C=C[C@H](S1)[C@@H]1C=CC[C@@H]12 | 1.35 ± 0.04 | -0.17 ± 0.04